Computed reactions, easiest found (gas phase, no zero-point energy; reactants and products apart; closed-shell steps only)

product, barrier, reaction energy (kJ/mol)

# C=C1[C@H](C)C[C@](C)(O)C1(N)N
CC(=O)CC(C)C(C)=C(N)N	211 ± 3	-4 ± 3
C=C(C(C)C)C(N)(N)C(C)=O	351 ± 3	33 ± 3
C=C(C(N)N)C(C)CC(C)=O	363 ± 3	39 ± 3
CCC[C@]1(C)OC[C-]2[NH2+][C@]21N	536 ± 3	262 ± 3
CC[C@]1(O)C[C@@H](C)[C-]2[NH2+][C@]21N	560 ± 3	248 ± 3


# CC[C@H](CNC)[C@H](N)S
CC[C@H](CNC)[C@H]([NH3+])[S-]	109 ± 3	53 ± 3  ([1,3] hydrogen shift)
CC/C(=C/N)CNC.S	285 ± 3	63 ± 3  (loss of hydrogen sulfide)
CCCCNC.NC=S	305 ± 3	29 ± 3


# CNSC(=O)/C(C)=N\O
C/C(=N/O)C(O)=S.C=N	242 ± 3	74 ± 3


# C#C/C(C)=C(/F)C(=C)C
C#CC(=C)C(F)=C(C)C	341 ± 3	13 ± 3  ([1,5] hydrogen shift)


# C#CN1C2=CC21.N/N=C/C(N)=O
C=C([C@H](N=N)C(N)=O)N1C2=C[C@@H]21	148 ± 4	-145 ± 4  (addition)
C=C([C@H](N=N)C(N)=O)N1C2=C[C@H]21	152 ± 4	-129 ± 4  (addition)
C=C(OC(=N)/C=N/N)N1C2=CC21	186 ± 4	-94 ± 4  (addition)


# C#CCC1=CC(=O)NC1=O.[CH2-][S+](C)C
C#CCC1(C[S+](C)C)C=C([O-])NC1=O	20 ± 4	-77 ± 4  (addition)


# CN[C@H]1C[C@]1(C)F
C/N=C/C(C)(C)F	212 ± 2	-74 ± 2
C=[NH+][CH-]C(C)(C)F	276 ± 2	64 ± 2
CNC/C=C(\C)F	284 ± 2	-27 ± 2
C=C1CC1NC.F	296 ± 2	112 ± 2  (loss of hydrogen fluoride)
CNC1C=C1C.F	324 ± 2	148 ± 2  (loss of hydrogen fluoride)
CNC1=C(C)C1.F	330 ± 2	132 ± 2  (loss of hydrogen fluoride)


# CNCC(C)C1=CC1
C=NC.CC=C1CC1	185 ± 2	25 ± 2
CC1CN(C)C12CC2	230 ± 2	-73 ± 2
CC#CC(C)CNC	247 ± 2	-90 ± 2
C=C1CCNCC1C	338 ± 3	-218 ± 2


# CCC/C=C(\N=O)C(Cl)CC
CC[C@H]1CC([C@H](Cl)CC)=NO1	225 ± 4	-116 ± 3
CCC(Cl)C1=NOCCCC1	250 ± 3	-83 ± 3
CC[C@H](Cl)C1=NO[C@@H](C)CC1	288 ± 3	-111 ± 3
CCC[C@H]1CC[C@H](Cl)[C@@H]1N=O	378 ± 3	-43 ± 3


# CCC(=N)[O-]
[CH2-]CC(N)=O	155 ± 1	154 ± 2  ([1,4] hydrogen shift)
C/C=C(\[NH-])O	228 ± 2	123 ± 1  ([1,3] hydrogen shift)
C/C=C(/N)[O-]	237 ± 1	68 ± 1  ([1,3] hydrogen shift)
C=C([O-])NC	430 ± 2	94 ± 2  ([1,3] shift of a group)


# C=C1CC(C)(N)C1=C=O
C=C(N)CC(=C)C#CO	171 ± 3	93 ± 3
C=C1CC(=O)/C1=C(\C)N	182 ± 9	-76 ± 3  ([1,3] shift of a group)


# C=C=C(C)C1(C)C=CC1=O
C=C=C(C)/C(C)=C\C=C=O	128 ± 2	-15 ± 2  (ring opening)